Lowest calculated barriers found (gas phase, electronic energies; relative to separate molecules; ±0.5 kcal/mol)

# C[SiH2]C(C)=C=C=O

| product | reaction energy (kcal/mol) | barrier (kcal/mol) |
|---|---|---|
| CC1=C(C=O)[SiH]1C | -2.9 | 52.1 |
| C[C@@H]1C(=C=O)[Si@@H]1C | -8.6 | 58.3 |
| CC1=C([C]O)[SiH]1C | 46.0 | 65.0 |
| CC1=C=C(O)C[SiH2]1 | 20.3 | 87.9 |
| CC1=C=C(O)[SiH]1C | 39.4 | 94.5 |

---

# C#C/N=C\CO.O=C=C1C2SN12

| product | reaction energy (kcal/mol) | barrier (kcal/mol) |
|---|---|---|
| C#C/N=C\CO/C(O)=C1/C2SN12 | -20.5 | 27.1 |